Easiest reactions found, calculated (gas phase, electronic energies; products apart; machine-learned potential, ±0.02 eV)

product, barrier, reaction energy (eV)

Reactions of CN(SC#N)C(S)Cl
CN(C=S)SC#N.Cl	1.09	0.08
C[NH+](SC#N)C([S-])Cl	1.66	0.99
C=NC(S)Cl.N=C=S	1.99	0.11
CN1SC(=N)SC1Cl	2.20	-0.35